Isomers, calculated energies in kcal/mol (gas phase, electronic energies; best shapes found; ±0.6 kcal/mol)

| isomer | energy |
|---|---|
| C/P=C/C/N=C/S | 0.0 |
| CP1[C@H](S)N2C[C@H]21 | 16.0 |
| CP1C([S-])[NH+]2CC21 | 32.2 |

| isomer | energy |
|---|---|
| C=C(N)C(=C)/C(C)=C\C=O | 0.0 |
| C=C(N)C1=C(C)[C@@H]2O[C@@H]2C1 | 6.5 |
| C=C(N)[C@]12C[C@H](C=C1C)O2 | 26.1 |

| isomer | energy |
|---|---|
| C/C(=C\S)C(=O)Br | 0.0 |
| CC(C=S)C(=O)Br | 6.2 |
| C/C(C=S)=C(/O)Br | 10.5 |
| CC(C=O)C(=S)Br | 13.3 |
| CC1=CSOC1Br | 18.2 |

| isomer | energy |
|---|---|
| O=C(O)CCNBr | 0.0 |
| O=CC(O)CNBr | 24.9 |
| OC(O)/C=C\NBr | 27.4 |
| OC(O)/C=C/NBr | 28.3 |
| O[C@H](Br)O[C@@H]1CN1 | 28.7 |
| O[C@H]1O[C@@H]1CNBr | 43.0 |

| isomer | energy |
|---|---|
| O[C@](S)(Cl)[C@@H]1CC(=[OH+])[BH2-]S1 | 0.0 |
| C=C(O)[BH2-]/[S+]=C/C(O)(S)Cl | 26.8 |
| C=C(O)[BH2-][SH+]C1SC1(O)Cl | 29.7 |

| isomer | energy |
|---|---|
| CC1=NC[C@]2(C)S[C@H]12 | 0.0 |
| C=C1CN=C(C)C1S | 6.2 |
| CC1=N[C@H]2C[C@H]2[C@@H]1S | 11.6 |
| C=CC/N=C(/C)C=S | 30.4 |
| C=C=NCC(=C)CS | 37.0 |
| C=C1[C@H](S)[C@]2(C)CN12 | 44.8 |

| isomer | energy |
|---|---|
| CC1N=C(Cl)C(Br)=C1N | 0.0 |
| C=C[C@@]1(N)N=C(Cl)[C@@H]1Br | 31.5 |
| C[C@H]1N2C(Cl)=C(Br)[C@@]12N | 57.3 |

| isomer | energy |
|---|---|
| CCOB(C)C | 0.0 |
| CBOC(C)C | 6.3 |
| C/C=[O+]/[BH-](C)C | 44.5 |

| isomer | energy |
|---|---|
| O=C(F)O[C@@H]1CC[C@@H](O)S1 | 0.0 |
| O=C(F)[C@@]1(O)CC[C@@H](O)S1 | 3.4 |
| O[C@]1(F)O[C@@H]2CC[C@@]1(O)S2 | 6.6 |
| O=C1CC[C@H](S)O[C@]1(O)F | 10.0 |

| isomer | energy |
|---|---|
| O=C1OCCN=NC1O | 0.0 |
| C=C/N=N\C(O)C(=O)O | 0.8 |
| N=NCCOC(=O)C=O | 1.3 |
| OC1=C(O)OCCN=N1 | 9.1 |
| O=CC/N=N\C(O)C=O | 18.4 |
| O=C/N=N\CCO[C]O | 45.1 |
| O[C@]12OCCN=N[C@@H]1O2 | 50.6 |